[1,3] shift of a group: 4 computed examples (gas phase, no zero-point energy; closed-shell steps only; machine-learned potential)

(barrier, reaction energy; eV)
C=C(C=S)N(F)NCF>>C=C(/N=[NH+]/CF)C(F)[S-]  0.98 ± 0.03  -0.06 ± 0.09
CC/C(Cl)=C(\F)CCl>>C=C(F)C(Cl)(Cl)CC  2.36 ± 0.09  0.08 ± 0.02
C=C(C)[C@@]1(F)O[C@H]1C>>CC1=C(F)OC(C)C1  2.46 ± 0.09  -0.76 ± 0.02
C=C1OC(C)(C)CC[SiH2]1>>CC1(C)CC[SiH2]C(=O)C1  3.20 ± 0.09  -0.53 ± 0.03